Computed reactant, transition state and product (gas phase, no zero-point energy; from a machine-learned potential, ±3 kJ/mol)

CC(N)(N)[C@]1(C)O[C@@H]1S → CC(N)(N)C(C)(O)C=S

21
reactant, positions in Å
C 1.322 1.520 0.455
C 0.742 0.110 0.432
N 1.651 -0.741 -0.320
N 0.631 -0.301 1.827
C -0.588 0.094 -0.355
C -0.654 0.970 -1.577
O -1.786 0.116 0.446
C -1.509 -1.050 -0.322
S -1.156 -2.609 0.472
H 1.557 1.871 -0.545
H 2.236 1.501 1.048
H 0.627 2.214 0.925
H 2.552 -0.745 0.144
H 1.321 -1.700 -0.325
H 0.209 -1.216 1.906
H 0.005 0.330 2.314
H 0.194 0.765 -2.229
H -0.631 2.021 -1.293
H -1.578 0.787 -2.122
H -2.165 -1.176 -1.175
H -2.415 -3.059 0.449

21
transition state, 153 kJ/mol above the reactant
C 1.262 1.392 0.549
C 0.692 -0.018 0.437
N 1.616 -0.829 -0.336
N 0.551 -0.499 1.803
C -0.598 -0.030 -0.432
C -0.726 1.068 -1.453
O -1.908 -0.210 0.257
C -1.340 -1.251 -0.765
S -1.273 -2.700 0.232
H 1.520 1.803 -0.422
H 2.159 1.336 1.160
H 0.558 2.060 1.045
H 2.524 -0.799 0.111
H 1.307 -1.795 -0.313
H 0.164 -1.433 1.816
H -0.053 0.104 2.348
H 0.138 1.037 -2.114
H -0.770 2.043 -0.974
H -1.630 0.931 -2.042
H -1.895 -1.259 -1.694
H -1.730 -1.249 0.939

21
product, -41 kJ/mol relative to the reactant
C 1.058 1.381 0.735
C 0.612 -0.052 0.469
N 1.656 -0.707 -0.301
N 0.434 -0.683 1.781
C -0.696 -0.053 -0.379
C -0.560 0.743 -1.669
O -1.750 0.578 0.353
C -1.261 -1.414 -0.753
S -0.723 -2.915 -0.480
H 1.414 1.846 -0.180
H 1.873 1.359 1.455
H 0.243 1.976 1.142
H 2.534 -0.577 0.185
H 1.484 -1.704 -0.327
H 0.015 -1.600 1.713
H -0.091 -0.107 2.424
H 0.289 0.381 -2.241
H -0.420 1.795 -1.432
H -1.470 0.651 -2.258
H -2.217 -1.292 -1.262
H -1.856 0.095 1.179

Bond lengths, start to saddle to product (Å; atoms in order): O7–C8 1.42, 1.57, 2.33; S9–H21 1.34, 1.68, 3.62; O7–H21 3.24, 1.26, 0.96